Computed reactant, transition state and product (electronic energies, gas phase; ±0.6 kcal/mol)

C=CC1(F)CN(N)C1=C=O → C=CC1(F)CN=C1C(N)=O ([1,3] shift of a group)

Start (Å)
C 2.005 -2.084 -0.366
C 1.192 -1.086 -0.702
C 0.384 -0.299 0.271
F 0.611 -0.754 1.554
C 0.477 1.242 0.165
N -0.889 1.290 -0.441
N -1.848 2.169 0.117
C -1.070 -0.095 -0.071
C -2.119 -0.885 -0.129
O -3.041 -1.596 -0.109
H 2.124 -2.385 0.664
H 2.565 -2.615 -1.120
H 1.069 -0.784 -1.735
H 1.257 1.663 -0.462
H 0.498 1.672 1.169
H -1.764 3.056 -0.360
H -1.665 2.313 1.109

Saddle point (Å), 39.7 kcal/mol above the start
C 2.164 -2.080 -0.407
C 1.424 -1.049 -0.805
C 0.448 -0.328 0.061
F 0.438 -0.897 1.325
C 0.606 1.222 0.127
N -0.658 1.378 -0.692
N -2.134 1.611 0.215
C -0.916 -0.017 -0.504
C -2.162 -0.006 0.131
O -3.054 -0.660 0.582
H 2.095 -2.463 0.600
H 2.846 -2.563 -1.090
H 1.486 -0.674 -1.819
H 1.476 1.700 -0.322
H 0.475 1.547 1.158
H -2.906 2.180 -0.139
H -1.842 1.922 1.135

Product (Å), -54.6 kcal/mol from the start
C 1.506 -2.338 -0.272
C 1.115 -1.108 -0.589
C 0.722 -0.083 0.416
F 0.823 -0.573 1.693
C 1.340 1.334 0.236
N -0.027 1.850 -0.089
N -2.804 1.367 -0.179
C -0.547 0.693 0.136
C -1.986 0.312 0.030
O -2.338 -0.846 0.128
H 1.541 -2.665 0.757
H 1.790 -3.041 -1.040
H 1.068 -0.782 -1.620
H 2.051 1.462 -0.577
H 1.725 1.755 1.161
H -3.782 1.203 -0.324
H -2.413 2.283 -0.312

Changing bonds at start, saddle and product (Å; atoms numbered as listed): N6–N7 1.42, 1.75, 2.82; N7–C9 3.08, 1.62, 1.35


C[C@H](N)C[C@](O)(F)Cl → CC(N)CC(=O)F.Cl (loss of hydrogen chloride)

Start (Å)
C 1.642 -0.373 0.514
C 0.426 -0.715 -0.330
N 0.891 -1.078 -1.672
C -0.532 0.455 -0.516
C -1.377 0.849 0.670
O -2.171 1.895 0.320
F -0.605 1.202 1.743
Cl -2.390 -0.528 1.256
H 1.364 -0.131 1.535
H 2.173 0.473 0.078
H 2.323 -1.225 0.540
H -0.118 -1.533 0.154
H 0.126 -1.445 -2.225
H 1.582 -1.815 -1.608
H 0.024 1.345 -0.815
H -1.234 0.227 -1.319
H -2.755 2.095 1.058

Saddle point (Å), 31.9 kcal/mol above the start
C 1.569 -0.475 0.606
C 0.364 -0.668 -0.296
N 0.830 -1.067 -1.626
C -0.449 0.610 -0.529
C -1.025 1.316 0.636
O -2.120 1.951 0.672
F -0.184 1.676 1.548
Cl -2.636 -0.628 1.101
H 1.275 -0.252 1.627
H 2.212 0.323 0.233
H 2.152 -1.397 0.628
H -0.314 -1.393 0.157
H 0.057 -1.415 -2.180
H 1.486 -1.832 -1.540
H 0.218 1.357 -0.981
H -1.265 0.413 -1.219
H -2.800 1.181 0.545

Product (Å), -6.5 kcal/mol from the start
C 1.612 -0.336 0.636
C 0.350 -0.512 -0.188
N 0.679 -1.183 -1.440
C -0.275 0.841 -0.560
C -0.774 1.541 0.660
O -1.745 1.285 1.300
F 0.027 2.541 1.054
Cl -3.398 -1.046 -0.130
H 1.404 0.173 1.577
H 2.347 0.244 0.078
H 2.048 -1.306 0.873
H -0.388 -1.066 0.404
H -0.168 -1.456 -1.924
H 1.192 -2.034 -1.250
H 0.461 1.449 -1.078
H -1.131 0.667 -1.211
H -2.874 -0.106 0.580

Bond lengths, start to saddle to product (Å; atoms in order): C5–Cl8 1.81, 2.57, 3.77; O6–H17 0.96, 1.03, 1.93; Cl8–H17 2.66, 1.90, 1.29


C=C=C(C#CCl)SCC → CC#CC#CCl.CC=S

Start (Å)
C -1.147 -1.921 0.467
C -0.115 -1.278 -0.012
C 0.903 -0.593 -0.483
C 2.222 -1.134 -0.530
C 3.359 -1.532 -0.601
Cl 4.892 -2.093 -0.683
S 0.784 1.054 -1.138
C -0.907 1.487 -0.685
C -1.075 1.814 0.789
H -1.413 -1.856 1.514
H -1.756 -2.551 -0.169
H -1.135 2.351 -1.307
H -1.563 0.674 -0.994
H -0.765 0.978 1.411
H -0.471 2.679 1.059
H -2.119 2.035 1.011

Saddle point (Å), 41.8 kcal/mol above the start
C -1.436 -1.238 0.026
C -0.110 -1.624 -0.137
C 1.037 -1.174 -0.405
C 2.382 -1.489 -0.559
C 3.566 -1.679 -0.713
Cl 5.158 -1.971 -0.911
S 0.851 0.953 -0.847
C -0.729 1.335 -0.414
C -1.040 1.944 0.933
H -1.828 -1.247 1.040
H -2.148 -1.597 -0.712
H -1.392 1.602 -1.233
H -1.272 -0.008 -0.237
H -0.460 1.451 1.711
H -0.782 3.002 0.941
H -2.101 1.854 1.168

Product (Å), +14.3 kcal/mol from the start
C -1.568 -1.602 0.046
C -0.145 -1.853 -0.126
C 1.044 -2.028 -0.275
C 2.390 -2.208 -0.447
C 3.580 -2.360 -0.601
Cl 5.184 -2.572 -0.808
S 0.788 1.424 -0.930
C -0.533 2.263 -0.539
C -0.917 2.683 0.841
H -1.880 -1.832 1.063
H -2.153 -2.212 -0.640
H -1.225 2.563 -1.325
H -1.786 -0.554 -0.155
H -0.206 2.312 1.574
H -0.962 3.772 0.895
H -1.917 2.316 1.077

Bond lengths, start to saddle to product (Å; atoms in order): C3–S7 1.78, 2.18, 3.52; C8–H13 1.09, 1.46, 3.11; C1–H13 3.01, 1.27, 1.09